Isomers, calculated energies in kcal/mol (gas phase, electronic energies; best shapes found; machine-learned potential, ±0.7 kcal/mol)

C[C@@H]1CP[C@]1(C)Cl < C=CC(C)(Cl)PC < C=C(Cl)C(C)CP
0.0, 4.7, 7.3

CNCSCO < COCSCN < COC[NH2+]C[S-]
0.0, 6.1, 30.1

C/C=C1/CCN=C1F < CCC1=C(F)N=CC1 < C=CC1=C(F)NCC1 < C=C/C(=C/C)C(=N)F < CC=C=C(F)/N=C\C < C/C=C1/CC=[NH+][C-]1F
0.0, 3.0, 9.3, 11.2, 40.3, 44.6

C/N=N/C(=O)/C=C(/N)CN < CN/N=C1\C=C(N)CNO1 < C=NNC1C=C(N)CNO1 < C=N/N=C/C=C(/N)CNO < C/N=N/[C@@H]1O[C@H]1[C@@]1(N)CN1 < C/N=N/C1C=C(N)CNO1
0.0, 37.5, 40.8, 43.3, 44.2, 44.5

C=C(C)C1CSC(=O)CN1 < C=C(C)/C=N/CC(=O)SC < C=C(C)C(=C)NCC(O)=S < C=C(C)C(C=S)NCC=O < C=C(C)C(CS)NC=C=O
0.0, 5.5, 10.7, 26.5, 32.9

CCC(=O)C(=O)N(O)C=S < C/C=C(\O)C(=O)N(O)C=S < CCC1(O)ON(C=S)C1=O < CCC(=C=O)OS/C=N/O
0.0, 9.0, 12.9, 48.2